[R]c1ccco1 with methanethiol (addition): calculated barriers for 14 substituents R (gas phase, no zero-point energy; relative to separate molecules; lowest routes found; from a machine-learned potential, ±0.03 eV)

R = dimethylphosphino: CP(C)c1ccco1.CS → CSC1(P(C)C)C=CCO1

R,barrier / eV,reaction energy / eV
amino,1.30,-0.24
hydroxy,1.41,-0.41
cyclobutyl,1.53,-0.19
allyl,1.55,-0.17
oxiranyl,1.59,-0.19
hydroxymethyl,1.59,-0.26
4-fluorophenyl,1.59,-0.04
bromo,1.61,-0.44
dimethylphosphino,1.62,-0.07
silyl,1.62,0.02
difluoromethyl,1.64,-0.21
2-furyl,1.65,0.08
carboxy,1.72,-0.01
dihydroxyboryl,1.84,0.05